Calculated barriers (gas phase, electronic energies; ±1.9 kJ/mol)

Start: OP1CC=C1Cl

| product | barrier (kJ/mol) | kind |
|---|---|---|
| C=C/C(Cl)=P/O | 82 | ring opening |
| O=PC/C=C/Cl | 229 |  |
| C/C=C(/Cl)P=O | 269 |  |
| ClC12CCP1O2 | 272 |  |
| OP1C/C1=C/Cl | 382 |  |